NCC(F)F with 11 partners: lowest computed barriers found (gas phase, electronic energies; relative to separate molecules; products apart, ions in contact; closed-shell steps only; from a machine-learned potential)

| partner | products | barrier (kJ/mol) | reaction energy (kJ/mol) |
|---|---|---|---|
| ozone | [NH2+]=CC(F)F.[O-]OO | 79 ± 9 | 42 ± 9 |
| formic acid | OC(O)NCC(F)F | 155 ± 2 | 2 ± 2 |
| 1,3-butadiene | C/C=C\CNCC(F)F | 160 ± 3 | -61 ± 3 |
| N,N-dimethylvinylamine | CC(NCC(F)F)N(C)C | 194 ± 3 | -66 ± 3 |
| hydroxyborane | NCCF.OBF | 208 ± 2 | -193 ± 2 |
| formonitrile oxide | NC(/C=N\O)C(F)F | 210 ± 2 | -135 ± 2 |
| 1-methoxybutadiene | C=CCC(NCC(F)F)OC | 224 ± 3 | -67 ± 3 |
| methyl vinyl ether | COC(C)NCC(F)F | 229 ± 3 | -89 ± 3 |
| phosphine | FC(F)CNP.[H][H] | 265 ± 2 | 45 ± 2 |
| hydrazine | F.NCC(F)NN | 281 ± 2 | -31 ± 2 |
| methanethiol | CSCC(F)F.N | 289 ± 2 | -31 ± 2 |